Calculated barriers (electronic energies, gas phase; closed-shell steps only; from a machine-learned potential)

**CC(C)/C([SiH3])=C/N**

| product | barrier (kcal/mol) | kind |
|---|---|---|
| CC(C)C([SiH3])C=N | 60 ± 1 | [1,3] hydrogen shift |
| C#CC(C)C.N[SiH3] | 61 ± 1 |  |
| CC(C)C1([SiH3])CN1 | 79 ± 1 |  |
| C[C@@H]1C[C@@]1([SiH3])CN | 86 ± 2 |  |
| CC1(C)[SiH2]/C1=C\N.[H][H] | 98 ± 1 | loss of hydrogen |


**COCBN=C=O**

| product | barrier (kcal/mol) | kind |
|---|---|---|
| O=C=NB1COC1.[H][H] | 57 ± 1 | loss of hydrogen |
| COB(C)N=C=O | 66 ± 1 |  |
| COC1BN1C=O | 68 ± 1 |  |
| O=CN1BCOC1 | 73 ± 1 |  |
| COC1=NBCO1 | 76 ± 1 |  |
| CB=NC(=O)OC | 77 ± 1 |  |
| O=C1COCBN1 | 98 ± 1 |  |
| COCOC1=NB1 | 106 ± 1 |  |


**COC(=C=S)CC=O**

| product | barrier (kcal/mol) | kind |
|---|---|---|
| C=[O+]/C(=C/[S-])CC=O | 39 ± 1 | [1,4] hydrogen shift |
| C=O.O=CCC#CS | 51 ± 1 | loss of formaldehyde |
| C=COSC#COC | 54 ± 1 | [3,3] sigmatropic shift |